Computed barriers and reaction energies (electronic energies, gas phase; products apart; closed-shell steps only)

reactant: NC(=O)c1ccc(C(N=[N+]=[N-:2])=[O:1])o1
product: NC(=O)c1ccc(-c2nn[n:2][o:1]2)o1
bonds: formed O1–N2
barrier: 23.6 ± 0.9 kcal/mol
reaction energy: 14.9 ± 0.9 kcal/mol

reactant: [N-]=[N+:4]=[N:3][C:2](=O)[c:1]1ccc(C(N)=O)o1
product: N#[N:4].NC(=O)c1cc[c:1]([N:3]=[C:2]=O)o1
bonds: broken C1–C2, N3–N4; formed C1–N3
barrier: 35.9 ± 0.9 kcal/mol
reaction energy: -54.1 ± 0.9 kcal/mol

reactant: NC(=O)c1c[cH:1]c([C:2](=O)[N:3]=[N+]=[N-:4])o1
product: NC(=O)C1=C[CH:1]([N:4]=[N+]=[N-:3])C(=[C:2]=O)O1
bonds: broken C2–N3; formed C1–N4
barrier: 60.5 ± 0.9 kcal/mol
reaction energy: 47.5 ± 0.9 kcal/mol

reactant: CC([NH:1]c1ccc(N(C)C)o1)=[O:2]
product: C/C(=[N:1]\c1ccc(N(C)C)o1)[OH:2]
bonds: broken N1–H3; formed O2–H3
barrier: 42.6 ± 0.9 kcal/mol
reaction energy: 8.8 ± 0.8 kcal/mol

reactant: CN(C)c1ccc([NH:1][C:2](=O)[CH3:3])o1
product: CN(C)c1ccc([N:1]=[C:2]=O)o1.[CH4:3]
bonds: broken N1–H4, C2–C3; formed C3–H4
barrier: 85.0 ± 0.8 kcal/mol
reaction energy: 15.1 ± 0.8 kcal/mol

reactant: Cc1cc[c:1]([O:3][C:4](C)=O)[o:2]1
product: C/C(=C/C=[C:1]=[O:3])[O:2][C:4](C)=O
bonds: broken C1–O2, O3–C4; formed O2–C4
barrier: 55.6 ± 0.4 kcal/mol
reaction energy: 14.1 ± 0.4 kcal/mol

reactant: Cc1c[cH:1]c([O:2][C:3](=O)[CH3:4])o1
product: CC1=C[CH2:1]C(=[O:2])O1.O=[C:3]=[CH2:4]
bonds: broken O2–C3, C4–H5; formed C1–H5
barrier: 56.2 ± 0.4 kcal/mol
reaction energy: 22.1 ± 0.4 kcal/mol

reactant: CC(=O)Oc1cc[c:2]([CH3:3])[o:1]1
product: CC(=O)OC(/C=C\[CH:2]=[CH2:3])=[O:1]
bonds: broken O1–C2, C3–H4; formed C2–H4
barrier: 81.0 ± 0.4 kcal/mol
reaction energy: 7.3 ± 0.4 kcal/mol

reactant: CC(=O)O[c:2]1[cH:1]cc(C)[o:3]1
product: CC(=O)O[CH:2]=[C:1]=CC(C)=[O:3]
bonds: broken C1–H4, C2–O3; formed C2–H4
barrier: 91.0 ± 0.4 kcal/mol
reaction energy: 30.2 ± 0.4 kcal/mol

reactant: CC(=O)Oc1c[cH:1]c([CH3:2])o1
product: CC(=O)OC1=C[CH2:1]C(=[CH2:2])O1
bonds: broken C2–H3; formed C1–H3
barrier: 97.1 ± 0.4 kcal/mol
reaction energy: 15.9 ± 0.4 kcal/mol

reactant: c1csc(-c2ccc([CH:1]3[CH2:2][O:3]3)o2)c1
product: c1csc(-c2ccc([C:1]([CH3:2])=[O:3])o2)c1
bonds: broken C1–H4, C2–O3; formed C2–H4
barrier: 62.7 ± 2.3 kcal/mol
reaction energy: -32.1 ± 0.9 kcal/mol